Calculated reaction path (gas phase, electronic energies; from a machine-learned potential, ±0.6 kcal/mol)

C=CON1[SiH2]OC(F)C1=S → O=CCSC1=N[SiH2]OC1F ([3,3] sigmatropic shift)

Start (Å)
C -0.204 -2.007 2.546
C 0.121 -1.286 1.485
O -0.874 -0.718 0.700
N -0.340 0.070 -0.305
Si -0.510 -0.271 -2.016
O 0.075 1.207 -2.432
C 0.560 1.944 -1.351
F 1.927 1.911 -1.382
C 0.099 1.322 -0.027
S 0.192 2.073 1.410
H -1.232 -2.143 2.844
H 0.581 -2.454 3.131
H 1.127 -1.090 1.144
H -1.906 -0.453 -2.421
H 0.326 -1.395 -2.448
H 0.247 2.981 -1.434

Saddle point (Å), 23.2 kcal/mol above the start
C -0.852 -0.552 2.445
C -0.267 -1.379 1.556
O -0.554 -1.275 0.268
N 0.802 -0.656 -0.538
Si 0.142 -0.608 -2.185
O -0.364 0.968 -2.147
C 0.156 1.657 -1.064
F 1.128 2.523 -1.503
C 0.804 0.653 -0.098
S 1.333 1.072 1.389
H -1.553 0.198 2.107
H -0.703 -0.694 3.505
H 0.471 -2.123 1.840
H -0.972 -1.532 -2.399
H 1.234 -0.817 -3.143
H -0.618 2.256 -0.587

Product (Å), -47.2 kcal/mol from the start
C -0.477 -0.616 2.160
C 0.389 -1.781 1.717
O 0.023 -2.919 1.832
N -0.404 -0.398 -0.643
Si -0.313 -0.164 -2.371
O 0.192 1.425 -2.339
C 0.438 1.839 -1.050
F 1.786 2.042 -0.866
C -0.000 0.692 -0.118
S 0.131 0.979 1.595
H -1.499 -0.781 1.826
H -0.465 -0.567 3.250
H 1.387 -1.522 1.324
H -1.616 -0.271 -3.034
H 0.673 -1.054 -2.996
H -0.059 2.785 -0.844

Bond lengths, start to saddle to product (Å; atoms in order): O3–N4 1.38, 1.69, 3.56; C1–S10 4.25, 2.92, 1.80


CC[C@H](OC)[C@@H](C)F → C=CC(CC)OC.F (loss of hydrogen fluoride)

Start (Å)
C -0.697 -0.855 1.941
C 0.618 -0.520 1.250
C 0.448 -0.001 -0.173
O -0.351 1.167 -0.245
C 0.286 2.316 0.269
C -0.243 -0.997 -1.092
C -0.188 -0.606 -2.545
F 0.395 -2.230 -0.942
H -1.387 -0.014 1.892
H -0.529 -1.096 2.990
H -1.178 -1.715 1.479
H 1.160 0.230 1.827
H 1.262 -1.398 1.209
H 1.442 0.214 -0.591
H -0.360 3.161 0.051
H 0.433 2.254 1.349
H 1.257 2.471 -0.211
H -1.275 -1.131 -0.764
H -0.688 -1.354 -3.156
H 0.851 -0.527 -2.867
H -0.676 0.355 -2.686

Saddle point (Å), 62.5 kcal/mol above the start
C -0.631 -1.020 1.822
C 0.611 -0.435 1.163
C 0.346 0.195 -0.196
O -0.588 1.268 -0.139
C -0.058 2.442 0.441
C -0.314 -0.703 -1.206
C -0.062 -0.593 -2.574
F 0.911 -2.237 -1.050
H -1.440 -0.292 1.855
H -0.409 -1.325 2.843
H -0.978 -1.903 1.288
H 1.046 0.334 1.804
H 1.366 -1.205 1.024
H 1.289 0.553 -0.625
H -0.803 3.221 0.305
H 0.136 2.318 1.507
H 0.869 2.739 -0.058
H -1.151 -1.292 -0.861
H -0.798 -0.966 -3.270
H 0.662 -1.587 -2.176
H 0.583 0.207 -2.909

Product (Å), 12.9 kcal/mol from the start
C -0.412 -0.885 1.680
C 0.682 -0.209 0.866
C 0.170 0.494 -0.392
O -0.842 1.451 -0.113
C -0.386 2.541 0.657
C -0.448 -0.453 -1.376
C 0.115 -0.784 -2.540
F 0.997 -3.213 -0.812
H -1.197 -0.177 1.939
H -0.003 -1.294 2.601
H -0.867 -1.708 1.130
H 1.206 0.524 1.482
H 1.433 -0.941 0.560
H 1.017 0.998 -0.877
H -1.176 3.286 0.645
H -0.185 2.257 1.692
H 0.522 2.974 0.227
H -1.415 -0.859 -1.101
H -0.366 -1.463 -3.229
H 0.667 -2.450 -1.222
H 1.070 -0.367 -2.835

Bond lengths, start to saddle to product (Å; atoms in order): C6–F8 1.40, 1.97, 3.17; C7–H20 1.09, 1.29, 2.19; F8–H20 2.61, 1.32, 0.93